Calculated reactions, lowest barriers found (electronic energies, gas phase; machine-learned potential, ±2 kJ/mol)

Start: BC1(OC)CC=N1

| product | reaction energy (kJ/mol) | barrier (kJ/mol) |
|---|---|---|
| COC1=[N+]=CC[BH2-]1 | -123 | 10 |
| B[C@@H]1C=N[C@H]1OC | -13 | 187 |